[R]C=CCCl with methylborane (addition): calculated barriers against R (electronic energies, gas phase; relative to separate molecules; lowest routes found; machine-learned potential, ±2 kJ/mol)

R = hydroxymethyl: BC.OC/C=C/CCl → CBC(CCl)CCO

| R | barrier (kJ/mol) | reaction energy (kJ/mol) |
|---|---|---|
| methoxy | -17 | -130 |
| hydroxymethyl | -15 | -135 |
| vinyl | -12 | -121 |
| carboxy | -2 | -133 |
| 2-thienyl | -1 | -127 |